[3,3] sigmatropic shift, calculated reaction energy and barrier (electronic energies, gas phase)

reaction energy, barrier in eV
C/C=N\C(=S)OC#COC | COC(=C=O)C(C)N=C=S | -2.16 ± 0.03 | 0.71 ± 0.03
C=CC1SN1N=C | C1=CSN=NCC1 | -0.98 ± 0.02 | 1.09 ± 0.02
C=C(C#N)CO/C=C\O | C=C(C#N)CC(O)C=O | -0.83 ± 0.03 | 1.11 ± 0.03
C=C(CF)CO/C=C\N | C=C(CF)CC(N)C=O | -0.64 ± 0.03 | 1.25 ± 0.03
C=CCO/C=C/C(C)C | C=CCC(C=O)C(C)C | -0.71 ± 0.02 | 1.35 ± 0.02
C#CC(=C)COC=C | C#CC(=C)CCC=O | -0.78 ± 0.01 | 1.35 ± 0.02
C=COCC(=C)[SiH3] | C=C([SiH3])CCC=O | -0.71 ± 0.02 | 1.36 ± 0.02
C=C(CCl)CO/C=C\Cl | C=C(CCl)CC(Cl)C=O | -0.83 ± 0.03 | 1.39 ± 0.03
C=CCO/C=C/CCl | C=CCC(C=O)CCl | -0.73 ± 0.02 | 1.39 ± 0.02
C=COCC(=C)C=C | C=CC(=C)CCC=O | -0.76 ± 0.01 | 1.40 ± 0.02
C=COCC(=C)CC | C=C(CC)CCC=O | -0.72 ± 0.01 | 1.41 ± 0.02
C=C(C)CO/C=C/Cl | C=C(C)CC(Cl)C=O | -0.82 ± 0.02 | 1.41 ± 0.02
C#CCC(=C)COC=C | C#CCC(=C)CCC=O | -0.74 ± 0.02 | 1.42 ± 0.02
C=COCC(=C)C=O | C=C(C=O)CCC=O | -0.81 ± 0.01 | 1.44 ± 0.01
C#CC/C=C/OCC=C | C#CCC(C=O)CC=C | -0.78 ± 0.02 | 1.55 ± 0.02
C=COCC(=C)Oc1ccccc1 | C=C(CCC=O)Oc1ccccc1 | -0.82 ± 0.02 | 1.55 ± 0.02
C=COCC(=C)CC(=O)O | C=C(CCC=O)CC(=O)O | -0.78 ± 0.02 | 1.56 ± 0.02
C=C(CO/C=C/CF)OC | C=C(CC(C=O)CF)OC | -0.74 ± 0.03 | 1.64 ± 0.03